Calculated reaction energies (gas phase, no zero-point energy; relative to separate molecules; ±2 kJ/mol)

Reactions of C=CC=C.O=C/C=C\C(F)(F)F

| product | reaction energy (kJ/mol) |
|---|---|
| O=C[C@H]1CC=CC[C@H]1C(F)(F)F | -200 |
| C=C[C@H]1C[C@H](C(F)(F)F)C=CO1 | -142 |
| C=C[C@H]1COC=C[C@H]1C(F)(F)F | -127 |
| C/C=C\CC(=O)/C=C\C(F)(F)F | -108 |

Reactions of C=CC=C.O=C/C=C/c1ccco1

| product | reaction energy (kJ/mol) |
|---|---|
| C=C[C@H]1C[C@H]2C=C[C@]1(/C=C/C=O)O2 | -22 |
| C=C[C@H]1C[C@@H](C=O)C=C2OC=C[C@H]21 | -61 |
| C=C[C@H]1C[C@@H]2C=C[C@@]1(/C=C/C=O)O2 | -18 |
| C=C=CCC1(/C=C/C=O)CC=CO1 | 46 |
| C=CC(C)OC=C=Cc1ccco1 | 53 |